Calculated reaction path (gas phase, electronic energies; ±2 kJ/mol)

O=CCBr → O/C=C/Br ([1,3] hydrogen shift)

7
reactant, positions in Å
C -0.828 0.333 0.006
C 0.621 -0.057 0.109
O -1.182 1.415 -0.383
Br 0.864 -1.761 -0.786
H -1.552 -0.440 0.311
H 0.909 -0.212 1.145
H 1.256 0.677 -0.372

7
transition state, 286 kJ/mol above the reactant
C -0.731 0.157 -0.027
C 0.612 -0.286 0.046
O -0.734 1.428 -0.113
Br 1.056 -2.027 -0.591
H -1.666 -0.397 -0.045
H 1.046 -0.102 1.025
H 0.505 1.182 -0.264

7
product, 39 kJ/mol relative to the reactant
C -0.561 0.089 -0.142
C 0.599 -0.530 0.058
O -0.799 1.405 0.094
Br 0.794 -2.360 -0.318
H -1.435 -0.421 -0.519
H 1.488 -0.047 0.433
H 0.002 1.820 0.426

Changing bonds at start, saddle and product (Å; atoms numbered as listed): C2–H7 1.08, 1.50, 2.45; O3–H7 2.55, 1.27, 0.96


COC(=O)C(=O)CN → COC1(O)NCC1=O

15
reactant, positions in Å
C -0.874 -0.682 0.669
C -1.736 -0.910 -0.550
O -1.195 -0.970 1.793
C 0.522 -0.124 0.370
O 1.098 -0.385 -0.659
O 1.008 0.605 1.361
C 2.336 1.101 1.133
N -1.634 0.231 -1.452
H -2.757 -1.010 -0.191
H -1.437 -1.866 -0.994
H 2.365 1.675 0.211
H 2.560 1.725 1.988
H 3.034 0.272 1.063
H -2.440 0.271 -2.058
H -0.810 0.150 -2.031

15
transition state, 243 kJ/mol above the reactant
C -0.708 -1.267 0.816
C -1.701 -1.117 -0.342
O -0.705 -1.915 1.814
C 0.295 -0.233 0.234
O 1.190 -0.705 -0.621
O 0.612 0.778 1.056
C 1.702 1.600 0.618
N -0.892 -0.051 -0.970
H -2.670 -0.775 0.017
H -1.825 -1.999 -0.965
H 1.459 2.086 -0.326
H 1.829 2.343 1.397
H 2.600 1.006 0.497
H -1.370 0.819 -1.162
H 0.219 -0.490 -1.409

15
product, 107 kJ/mol relative to the reactant
C -0.616 -1.450 0.719
C -1.732 -0.922 -0.185
O -0.501 -2.329 1.513
C 0.346 -0.399 0.091
O 1.580 -0.767 -0.408
O 0.506 0.622 1.006
C 1.198 1.761 0.506
N -0.679 -0.211 -0.952
H -2.419 -0.279 0.366
H -2.282 -1.664 -0.758
H 0.698 2.176 -0.373
H 1.180 2.495 1.303
H 2.224 1.510 0.250
H -0.879 0.752 -1.184
H 1.417 -1.214 -1.242

Bond lengths, start to saddle to product (Å; atoms in order): N8–H15 1.01, 1.27, 2.34; C4–N8 2.85, 1.70, 1.47; O5–H15 2.41, 1.27, 0.96


O=C(S)Cc1ccncc1 → OC(=S)Cc1ccncc1 ([1,3] hydrogen shift)

17
reactant, positions in Å
C 1.140 -1.690 0.957
C 0.990 -1.170 -0.462
O 2.049 -1.391 1.683
S -0.203 -2.754 1.452
C 0.110 0.053 -0.473
C 0.571 1.272 0.016
C -0.283 2.367 0.002
N -1.538 2.327 -0.455
C -1.973 1.152 -0.914
C -1.198 -0.001 -0.942
H 0.560 -1.945 -1.095
H 1.990 -0.928 -0.816
H 0.255 -2.910 2.699
H 1.576 1.367 0.404
H 0.056 3.325 0.371
H -2.991 1.131 -1.280
H -1.610 -0.923 -1.328

17
transition state, 133 kJ/mol above the reactant
C 0.868 -1.843 0.905
C 0.975 -1.182 -0.435
O 1.732 -1.649 1.811
S -0.365 -2.863 1.463
C 0.103 0.050 -0.462
C 0.572 1.268 0.017
C -0.276 2.368 -0.005
N -1.530 2.331 -0.462
C -1.971 1.155 -0.914
C -1.203 -0.003 -0.935
H 0.660 -1.881 -1.207
H 2.018 -0.913 -0.593
H 0.877 -2.459 2.460
H 1.578 1.362 0.403
H 0.069 3.328 0.359
H -2.989 1.138 -1.280
H -1.621 -0.926 -1.310

17
product, 8 kJ/mol relative to the reactant
C 0.656 -2.001 0.872
C 0.828 -1.302 -0.449
O 1.417 -1.434 1.813
S -0.336 -3.256 1.157
C 0.069 0.002 -0.453
C 0.638 1.178 0.021
C -0.117 2.344 0.011
N -1.376 2.409 -0.428
C -1.916 1.274 -0.877
C -1.243 0.058 -0.909
H 0.462 -1.953 -1.236
H 1.890 -1.113 -0.599
H 1.238 -1.898 2.642
H 1.653 1.190 0.394
H 0.310 3.270 0.371
H -2.936 1.340 -1.231
H -1.738 -0.828 -1.282

Bond lengths, start to saddle to product (Å; atoms in order): S4–H13 1.34, 1.64, 2.55; O3–H13 2.56, 1.35, 0.97